Calculated reactions, lowest barriers found (gas phase, no zero-point energy; from a machine-learned potential)

**C[C@@]12CS[C@]1(F)[C@H]2C=O**
* C=C(C)C(C=O)C(F)=S, barrier 41.9 ± 2.1 kcal/mol   ΔE -14.8 ± 0.6 kcal/mol
* C[C@@]1(C=C=O)CS[C@H]1F, barrier 45.0 ± 2.1 kcal/mol   ΔE -13.8 ± 0.6 kcal/mol
* C[C@]1(C(F)=S)C[C@@H]1C=O, barrier 50.9 ± 2.1 kcal/mol   ΔE -15.6 ± 0.6 kcal/mol
* CC1(F)CS/C1=C/C=O, barrier 55.4 ± 2.1 kcal/mol   ΔE -21.7 ± 0.6 kcal/mol
* C=C1CSC1(F)/C=C/O, barrier 55.7 ± 0.7 kcal/mol   ΔE -5.0 ± 0.7 kcal/mol
* CC1(CS)C(F)=C1C=O, barrier 64.3 ± 2.1 kcal/mol   ΔE 24.9 ± 0.6 kcal/mol
* C[C@@]12CS[C@]1(F)/C2=C/O, barrier 70.8 ± 0.7 kcal/mol   ΔE 17.6 ± 0.6 kcal/mol

* * *

**C/C=C1/N/C1=C(\C)C=S**
* CC1=CSC(C)C2=C1N2, barrier 37.0 ± 0.6 kcal/mol   ΔE 18.4 ± 0.7 kcal/mol
* CC1=CS[C@@H](C)[C@H]2N=C12, barrier 65.1 ± 0.6 kcal/mol   ΔE -17.6 ± 0.6 kcal/mol